[R]CC(=O)C=C with hydrogen bromide (addition): computed barriers for 12 substituents R (electronic energies, gas phase; relative to separate molecules; lowest routes found; ±0.7 kcal/mol)

R = fluoro: Br.C=CC(=O)CF → CC(Br)C(=O)CF

barrier, kcal/mol
Br.C=CC(=O)Cc1ccccc1 → CC(Br)C(=O)Cc1ccccc1: 35.1
Br.C=CC(=O)CS → CC(Br)C(=O)CS: 35.1
Br.C=CC(=O)CC(C)(C)C → CC(Br)C(=O)CC(C)(C)C: 35.7
Br.C=CC(=O)CCCO → CC(Br)C(=O)CCCO: 35.9
Br.C#CCC(=O)C=C → C#CCC(=O)C(C)Br: 36.0
Br.C=CC(=O)Cc1ccncc1 → CC(Br)C(=O)Cc1ccncc1: 36.0
Br.C=CC(=O)CCc1ccccc1 → CC(Br)C(=O)CCc1ccccc1: 36.9
Br.C=CC(=O)CF → CC(Br)C(=O)CF: 37.0
Br.C=CC(C)=O → CC(=O)C(C)Br: 37.1
Br.C=CC(=O)CCC(=O)O → CC(Br)C(=O)CCC(=O)O: 37.9
Br.C=CC(=O)CC(=O)O → CC(Br)C(=O)CC(=O)O: 39.2
Br.C=CC(=O)CSC → CSCC(=O)C(C)Br: 39.5